Easiest reactions found, calculated (gas phase, no zero-point energy; relative to separate molecules; products apart, ions in contact; closed-shell steps only)

**COC1=CCC(F)O1**
* COc1ccco1.F, ΔE = 24 ± 2 kJ/mol, barrier 228 ± 2 kJ/mol
* COC(=O)[C@H]1C[C@H]1F, ΔE = -3 ± 2 kJ/mol, barrier 232 ± 9 kJ/mol
* CO/C(F)=C/CC=O, ΔE = 44 ± 2 kJ/mol, barrier 312 ± 2 kJ/mol

* * *

**C[C-]1[S+]2OC12O.NC1=C(O)C1N**
* C[C-]1[S+]2OC12O.N=C/C(N)=C/O, ΔE = -186 ± 4 kJ/mol, barrier 23 ± 4 kJ/mol

* * *

**C[N+](C)=CC(S)C(C)(C)C**
* CN(C)CC1CC(C)(C)[SH+]1, ΔE = 96 ± 3 kJ/mol, barrier 288 ± 3 kJ/mol
* CC(C)=CC=[N+](C)C.CS, ΔE = 25 ± 3 kJ/mol, barrier 410 ± 9 kJ/mol

* * *

**C=CC[C@H]1[C@H](O)[C@H]1C=O**
* C=C/C=C/C(O)/C=C\O, ΔE = -2 ± 2 kJ/mol, barrier 139 ± 2 kJ/mol
* C=CC[C@@H]1C=CO[C@H]1O, ΔE = -59 ± 2 kJ/mol, barrier 172 ± 2 kJ/mol

* * *

**COC1N[SiH2]CS1**
* CO[SiH2]CSC=N, ΔE = -10 ± 2 kJ/mol, barrier 132 ± 2 kJ/mol
* CO/C=N/[SiH2]CS, ΔE = 19 ± 2 kJ/mol, barrier 172 ± 2 kJ/mol
* C1=N[SiH2]CS1.CO, ΔE = 52 ± 2 kJ/mol, barrier 211 ± 2 kJ/mol
* CSC[SiH2]NC=O, ΔE = -73 ± 2 kJ/mol, barrier 304 ± 2 kJ/mol
* COC[SiH2]NC=S, ΔE = 37 ± 2 kJ/mol, barrier 309 ± 2 kJ/mol
* CO[C@H]1N[Si@H](C)S1, ΔE = -68 ± 2 kJ/mol, barrier 318 ± 2 kJ/mol

* * *

**C=C(C)[C@H](F)[C@@](C)(O)CC**
* CC(C)=CF.CCC(C)=O, ΔE = 38 ± 3 kJ/mol, barrier 189 ± 3 kJ/mol
* C/C=C(/C)O.CC(C)=CF, ΔE = 82 ± 3 kJ/mol, barrier 260 ± 3 kJ/mol
* CC[C@]1(C)OC(C)(C)[C@@H]1F, ΔE = 5 ± 3 kJ/mol, barrier 271 ± 3 kJ/mol
* CC1(C)CC[C@](C)(O)[C@H]1F, ΔE = -71 ± 3 kJ/mol, barrier 299 ± 9 kJ/mol
* C=C(C)C(F)C(C)=O.CC, ΔE = 45 ± 3 kJ/mol, barrier 363 ± 3 kJ/mol
* C.C=C(C)C(F)C(=O)CC, ΔE = 34 ± 3 kJ/mol, barrier 363 ± 3 kJ/mol
* C=C(C)CF.CCC(C)=O, ΔE = 48 ± 3 kJ/mol, barrier 375 ± 3 kJ/mol

* * *

**C=C/C=C(/C)O.N#CC1=CC1Br**
* C[C@]1(O)C=CC[C@@]2(C#N)[C@@H](Br)[C@H]21, ΔE = -267 ± 4 kJ/mol, barrier 74 ± 4 kJ/mol

* * *

**N=C1OC(=O)C1=O.O=C=C1CNC1**
* N=C1OC(=O)C1OC(=O)C1=CNC1, ΔE = -172 ± 4 kJ/mol, barrier 98 ± 4 kJ/mol